Calculated start, saddle point and product (gas phase, electronic energies; machine-learned potential, ±1.5 kJ/mol)

C#CC(=O)OCC(C)=O → C#CC1(O)OC=C(C)O1

Start (Å)
C -3.03 -2.71 0.62
C -1.99 -2.11 0.54
C -0.73 -1.41 0.40
O 0.24 -1.86 -0.14
O -0.78 -0.20 0.98
C 0.40 0.56 0.81
C 0.54 1.07 -0.62
C 1.84 1.75 -0.93
O -0.34 0.92 -1.43
H -3.94 -3.25 0.68
H 0.30 1.41 1.48
H 1.28 -0.01 1.08
H 2.62 0.99 -1.02
H 1.76 2.30 -1.86
H 2.14 2.43 -0.12

Saddle point (Å), 210 kJ/mol above the start
C -2.98 -2.40 0.13
C -1.93 -1.85 0.34
C -0.69 -1.20 0.58
O 0.40 -1.88 0.38
O -0.70 -0.09 1.23
C 0.50 0.66 0.99
C 0.64 0.86 -0.39
C 1.61 1.90 -0.87
O 0.01 0.15 -1.20
H -3.91 -2.88 -0.06
H 0.68 1.38 1.77
H 1.12 -1.24 0.59
H 2.35 1.44 -1.53
H 1.07 2.64 -1.45
H 2.12 2.39 -0.04

Product (Å), 79 kJ/mol from the start
C -2.85 -1.86 -0.22
C -1.72 -1.54 0.01
C -0.35 -1.12 0.31
O 0.44 -2.24 0.41
O -0.31 -0.37 1.52
C 0.40 0.79 1.24
C 0.65 0.87 -0.06
C 1.33 1.87 -0.91
O 0.13 -0.24 -0.70
H -3.85 -2.14 -0.43
H 0.62 1.44 2.06
H 1.32 -1.96 0.65
H 2.17 1.42 -1.45
H 0.64 2.27 -1.65
H 1.70 2.68 -0.30

Changing bonds at start, saddle and product (Å; atoms numbered as listed): C6–H12 1.09, 2.04, 2.96; C3–O9 2.99, 2.34, 1.42; O4–H12 2.45, 0.99, 0.96